Isomers by computed energy, eV (gas phase, electronic energies; best shapes found; from a machine-learned potential)

| isomer | energy |
|---|---|
| CC(=O)C(=C=O)C1CC1 | 0.00 |
| CC(=O)[C@H]1C(=O)[C@@H]2C[C@H]12 | 0.12 ± 0.02 |
| CC1=C(C2CC2)C(=O)O1 | 0.51 ± 0.02 |
| C=C(O)C(=C=O)C1CC1 | 0.63 ± 0.02 |
| O=CC1(C2CC2)CC1=O | 1.26 ± 0.02 |
| O=C/C(=C1\CO1)C1CC1 | 1.59 ± 0.02 |

| isomer | energy |
|---|---|
| O=CC1=CC(F)=CC1 | 0.00 |
| O=CC1=CCC(F)=C1 | 0.08 ± 0.02 |
| FC1=CC2=COC2C1 | 2.02 ± 0.02 |

| isomer | energy |
|---|---|
| N#CC(O)(CS)CCO | 0.00 |
| N=C1SCC1(O)CCO | 0.18 ± 0.03 |
| OCCC1(O)[C]NSC1 | 1.82 ± 0.03 |

| isomer | energy |
|---|---|
| C=C(/C=C/C(=O)COC(C)=O)CC | 0.00 |
| CC(=O)OCC(=O)/C=C/C1CCC1 | 0.39 ± 0.02 |
| C[C@]12OCC(=C[C@H](C3CCC3)O1)O2 | 2.22 ± 0.02 |

| isomer | energy |
|---|---|
| CC1=CCC(C)(C)O1 | 0.00 |
| CC(=O)/C=C\C(C)C | 0.22 ± 0.01 |
| CC(C)=C/C=C(/C)O | 0.40 ± 0.01 |
| C=C(C)C/C=C(/C)O | 0.57 ± 0.01 |
| C=C(O)/C=C\C(C)C | 0.71 ± 0.01 |
| C/C(O)=C/[C@H]1C[C@H]1C | 0.88 ± 0.01 |
| CC(C)=C[C@H]1O[C@@H]1C | 1.19 ± 0.01 |
| CC(O)=C=CC(C)C | 1.26 ± 0.01 |

| isomer | energy |
|---|---|
| C=C1O[C@H](C)[C@@](N)(O)[C@H]1CC | 0.00 |
| C=C[C@@](N)(O)[C@@H](CC)C(C)=O | 0.06 ± 0.03 |
| C=C(OCC)C(CC)C(=N)O | 0.26 ± 0.03 |
| CC/C=C(/C)OC(C)C(=N)O | 0.26 ± 0.03 |
| C=C[C@@](N)(O)[C@@H](CC)C(=C)O | 0.62 ± 0.03 |